Calculated start, saddle point and product (electronic energies, gas phase; from a machine-learned potential, ±1.5 kJ/mol)

C=CCC1C=CCOO1 → C=CCC1C=COOC1 ([3,3] sigmatropic shift)

19
reactant, positions in Å
C -1.861 -1.869 0.157
C -0.627 -1.826 -0.687
C 0.434 -1.137 -0.277
C 0.363 -0.316 0.976
O -0.996 -0.114 1.350
O -1.585 -1.436 1.478
C 0.940 1.087 0.795
C 0.359 1.828 -0.370
C 1.086 2.302 -1.380
H -2.210 -2.894 0.288
H -2.672 -1.277 -0.275
H -0.625 -2.372 -1.621
H 1.353 -1.117 -0.847
H 0.885 -0.813 1.799
H 2.020 0.992 0.673
H 0.761 1.637 1.721
H -0.715 1.970 -0.366
H 0.631 2.836 -2.201
H 2.160 2.169 -1.408

19
transition state, 172 kJ/mol above the reactant
C -1.606 -1.032 -0.285
C -0.186 -1.012 -0.834
C 0.794 -1.177 0.151
C 0.576 -0.463 1.334
O -0.760 -0.254 1.708
O -1.595 -1.289 1.107
C 1.026 1.352 0.787
C 0.070 1.578 -0.215
C 0.144 0.849 -1.407
H -2.155 -1.884 -0.687
H -2.158 -0.114 -0.492
H -0.050 -1.517 -1.782
H 1.797 -1.502 -0.085
H 1.226 -0.601 2.191
H 2.054 1.190 0.489
H 0.923 1.888 1.724
H -0.890 1.980 0.084
H -0.632 0.990 -2.151
H 1.124 0.670 -1.832

19
product, 6 kJ/mol relative to the reactant
C -1.615 -0.812 0.034
C -0.199 -0.883 -0.511
C 0.709 -1.082 0.663
C 0.228 -1.407 1.859
O -1.088 -1.648 2.146
O -1.842 -1.894 0.932
C 1.327 2.388 -0.466
C 0.234 1.635 -0.570
C 0.174 0.354 -1.344
H -2.366 -0.955 -0.742
H -1.805 0.128 0.554
H -0.140 -1.750 -1.175
H 1.773 -0.927 0.564
H 0.815 -1.498 2.762
H 2.253 2.100 -0.947
H 1.326 3.311 0.096
H -0.673 1.964 -0.076
H -0.554 0.449 -2.155
H 1.145 0.179 -1.812

Changing bonds at start, saddle and product (Å; atoms numbered as listed): C4-C7 1.53, 1.95, 4.59; C2-C9 4.52, 1.97, 1.54